Isomers by computed energy, kcal/mol (electronic energies, gas phase; best shapes found; from a machine-learned potential)

isomer,energy
CC[C@@H](C)[C@H](C)C=N,0.0
CCC(C)/C(C)=C\N,0.1 ± 0.6
CC/C(C)=C\C(C)N,2.4 ± 0.6
C=C(CN)C(C)CC,5.7 ± 0.6
CC[C@@H](C)[C@@H]1C[C@@H]1N,10.9 ± 0.6

isomer,energy
C=C[C@@H](Br)[C@@]1(C)COCS1,0.0
C/C=C(\Br)[C@@]1(C)S[C@H]1OC,10.4 ± 0.7
C/C=C(/Br)[C@@]1(C)S[C@@H]1OC,11.6 ± 0.7
C=C/C(Br)=C(\C)SCOC,16.7 ± 0.7
C=C(SCOC)/C(Br)=C\C,19.3 ± 0.7
COCSC1(C)CC=C1Br,24.7 ± 0.7

isomer,energy
CS(=O)C(N)C(=O)NCC(N)=O,0.0
C[S+](O)/C(N)=C(/[O-])NCC(N)=O,24.7 ± 0.8
C[S+](O)C(N)/C([O-])=N/CC(N)=O,29.0 ± 0.8
C[S+]1OC(N)(O)CNC([O-])=C1N,43.0 ± 0.8

isomer,energy
CC1(C)CN=C(C(N)F)O1,0.0
C=C(C)CNC(=O)C(N)F,1.7 ± 0.7
CC1=CN[C@@](O)([C@H](N)F)C1,5.5 ± 0.7
C=C1CN[C@@](O)([C@@H](N)F)C1,8.8 ± 0.7
CC(C)=C/N=C(\O)C(N)F,14.6 ± 0.7

isomer,energy
CC(=S)/C=N/NSC=S,0.0
CC(=S)C(N=N)SC=S,3.8 ± 0.6
C=C([S-])C(N=[NH2+])SC=S,39.2 ± 2.1

isomer,energy
CO/N=C/CBr,0.0
CON/C=C\Br,13.0 ± 0.4
CON/C=C/Br,14.6 ± 0.4